Computed reactions, easiest found (gas phase, no zero-point energy; products apart; closed-shell steps only; from a machine-learned potential)

**C=C=C1CC(N)N1**

| product | barrier (kJ/mol) | reaction energy (kJ/mol) |
|---|---|---|
| C=CC(=N)CC=N | 157 ± 2 | -116 ± 2 |
| C=C=C(N)CC=N | 176 ± 9 | -43 ± 2 |
| C=CC(=C)NC=N | 215 ± 2 | -123 ± 2 |
| C=C=C1CC=N1.N | 242 ± 2 | +83 ± 2 |
| C=CC1=NC(N)C1 | 243 ± 2 | -84 ± 2 |


**COC(=O)CNC(=O)CO[N+](=O)[O-]**

| product | barrier (kJ/mol) | reaction energy (kJ/mol) |
|---|---|---|
| COC(=O)CNC(=O)C=O.O=NO | 178 ± 4 | -79 ± 4 |


**NC(=C=O)C1=CCC1CS**

| product | barrier (kJ/mol) | reaction energy (kJ/mol) |
|---|---|---|
| C=C/C(=C/CS)C(N)=C=O | 142 ± 3 | -19 ± 3 |
| NC(=C=O)[C@]12CC[C@H]1CS2 | 162 ± 9 | -15 ± 3 |
| N/C(=C\[O-])C1=CCC1C=[SH+] | 178 ± 9 | +108 ± 9 |
| NC1=C2CC[C@H]2[C@H](S)O[C]1 | 306 ± 3 | +139 ± 3 |
| C=S.NC(=C=O)C1=CCC1 | 340 ± 3 | +121 ± 3 |